Partners for C=CCC=C: lowest computed barriers found (gas phase, electronic energies; relative to separate molecules; ±0.5 kcal/mol)

barrier and reaction energy in kcal/mol
diazomethane → C=CCC1CCN=N1   14.7   -39.0
methyl azide → C=CCC1CN=NN1C   19.4   -28.9
cyclopentadiene → C=CC[C@@H]1C[C@H]2C=C[C@@H]1C2   20.3   -28.0
methyl vinyl ether → C=C/C=C/CCCOC   38.9   -25.3
methanethiol → C=CCC(C)SC   43.9   -24.8
hydrogen sulfide → C=CCC(C)S   44.3   -23.2